C#CCCOCOC with 7 partners: lowest calculated barriers found (gas phase, no zero-point energy; relative to separate molecules; closed-shell steps only; from a machine-learned potential)

- methanol → C=C(CCOCOC)OC (barrier 212 ± 2 kJ/mol, reaction energy -146 ± 2 kJ/mol)
- formic acid → CO[C]OCC/C=C/C(O)O (barrier 244 ± 3 kJ/mol, reaction energy 6 ± 2 kJ/mol)
- vinyl alcohol → COCOCC/C=C/CC=O (barrier 124 ± 2 kJ/mol, reaction energy -179 ± 2 kJ/mol)
- imidazole → COCOCC=C=CC1CNC=N1 (barrier 176 ± 4 kJ/mol, reaction energy -22 ± 4 kJ/mol)
- cyclopentadiene → COCOCCC1=C[C@H]2C=C[C@@H]1C2 (barrier 124 ± 2 kJ/mol, reaction energy -143 ± 2 kJ/mol)
- hydroxyborane → COCOCC/C=C/BO (barrier 74 ± 3 kJ/mol, reaction energy -195 ± 3 kJ/mol)
- 1,3-butadiene → COCOCCC1=CCC=CC1 (barrier 116 ± 2 kJ/mol, reaction energy -243 ± 2 kJ/mol)